Calculated relative energies of isomers, kcal/mol (gas phase, electronic energies; best shapes found; ±0.6 kcal/mol)

CC1(C)COCSC1NP < C[C@@]1([C@@H](S)NP)CCOC1 < CC(C)COCS/C=N\P < CC(C)(/C=N/P)COCS ≈ CC(C)COCS/C=N/P
0.0, 3.3, 14.1, 15.3, 15.3

FC(F)CC(Br)CS < FC(F)CCC(S)Br < FC[C@@H](F)C[C@H](S)Br
0.0, 2.4, 10.8

NP1CCCCC1=O < N=PC1(O)CCCC1 < OC12CCCCP1N2 < N/P=C/CCCC=O < C=CCC/C(O)=P/N < N=PCCCCC=O
0.0, 20.7, 21.1, 25.5, 29.3, 30.0

CSC(Br)CCC(C)=O < CSC(Br)CCCC=O < CSC(Br)C/C=C/CO < CSC(Br)C/C=C\CO < CS[C@@H](Br)CC[C@@H]1CO1
0.0, 7.0, 19.1, 19.2, 28.3